Calculated relative energies of isomers, kcal/mol (electronic energies, gas phase; best shapes found; ±0.9 kcal/mol)

isomer,energy
O=C(F)CC(=O)c1ccc(F)cc1,0.0
O=C(/C=C(\O)F)c1ccc(F)cc1,5.1
O=C1C=C(F)OC2CC(F)=CC=C12,35.1